[1,2] shift of a group, calculated (gas phase, no zero-point energy; closed-shell steps only; machine-learned potential)

(barrier, reaction energy; kJ/mol)
N#CC([O-])=C=[SH+] | N#CC(S)=C=O | 63 ± 2 | -191 ± 2
C#C[SiH3-]OO | [CH-]=C([SiH3])OO | 169 ± 2 | 139 ± 1
NCC(N)=C=S | NCC([S-])=C=[NH2+] | 170 ± 2 | 73 ± 2
CO[C@@H]1C(=O)SC2=C[C@H]1CN2 | CO[C@@H]1C(=O)S[C@H]2[C]NC[C@H]21 | 187 ± 9 | -74 ± 3
CC(Br)SC=S | C[CH-][S+](Br)C=S | 202 ± 2 | 138 ± 2
[BH3-][OH+]CP(C)C | [BH3-][OH+]P(=C)(C)C | 206 ± 2 | -13 ± 2
COC#CC(C)(S)Cl | CO[C]/C(S)=C(\C)Cl | 250 ± 9 | 53 ± 2
CC[C@@](C)(ON)[C@H](O)OC | CC[C@@](C)([NH2+][O-])[C@H](O)OC | 266 ± 9 | 24 ± 3
CP1COCCC1(C)O | C=P1(C)OCCC1(C)O | 299 ± 3 | 7 ± 3
CC(N)SC(C)(C)O | C[C-](C)[S+](O)C(C)N | 348 ± 2 | 197 ± 2